Lowest calculated barriers found (gas phase, no zero-point energy; products apart)

Start: C/N=C\C#COC(C)=N
  C/N=C\C=C=O.CC#N   barrier 17.1 ± 0.6 kcal/mol; energy change -25.9 ± 0.6 kcal/mol

Start: CC(=N)C(=O)C(=O)Cl
  CC(=N)C(=O)Cl.[C-]#[O+]   barrier 33.1 ± 0.6 kcal/mol; energy change -3.1 ± 0.6 kcal/mol
  CC#N.O=C=C(O)Cl   barrier 49.9 ± 0.6 kcal/mol; energy change 36.1 ± 0.6 kcal/mol
  CC#N.O=CCl.[C-]#[O+]   barrier 56.2 ± 0.6 kcal/mol; energy change 6.0 ± 0.6 kcal/mol
  CC1=NC(=O)C1=O.Cl   barrier 56.9 ± 0.6 kcal/mol; energy change 19.1 ± 0.6 kcal/mol
  CC1=NC(O)(Cl)C1=O   barrier 69.2 ± 0.6 kcal/mol; energy change 14.6 ± 0.6 kcal/mol
  C=C(N)C(=O)C(=O)Cl   barrier 70.3 ± 0.6 kcal/mol; energy change -0.4 ± 0.6 kcal/mol
  C=C=N.O=C=C(O)Cl   barrier 74.3 ± 0.6 kcal/mol; energy change 64.0 ± 0.6 kcal/mol

Start: NC(Cl)(Cl)C(=O)C1CSS1
  Cl.N=C(Cl)C(=O)C1CSS1   barrier 33.9 ± 0.7 kcal/mol; energy change 9.4 ± 0.7 kcal/mol
  NC(Cl)(Cl)/C(O)=C1\CSS1   barrier 76.5 ± 0.7 kcal/mol; energy change 10.1 ± 0.7 kcal/mol

Start: C=C=NC(OC)C(=O)O
  CC#N.COC1OC1=O   barrier 31.7 ± 0.6 kcal/mol; energy change 11.3 ± 0.6 kcal/mol
  COC1N=C(C)OC1=O   barrier 32.6 ± 0.6 kcal/mol; energy change -29.0 ± 0.6 kcal/mol
  C#CN1C(OC)C1(O)O   barrier 56.1 ± 0.6 kcal/mol; energy change 46.1 ± 0.6 kcal/mol
  CC#[N+]/C(OC)=C(\[O-])O   barrier 56.1 ± 0.6 kcal/mol; energy change 15.2 ± 0.6 kcal/mol
  C=C=NC(OC)=C(O)O   barrier 76.6 ± 0.6 kcal/mol; energy change 18.4 ± 0.6 kcal/mol

Start: C=CC(O)(ON)C(C)=O
  C/C=C(\O)C(C)=O.N=O   barrier 38.9 ± 0.7 kcal/mol; energy change 21.2 ± 2.1 kcal/mol
  C/C=C(/O)C(C)=O.N=O   barrier 44.5 ± 0.6 kcal/mol; energy change 26.6 ± 0.6 kcal/mol
  C=CC(=O)C(C)=O.NO   barrier 47.6 ± 0.6 kcal/mol; energy change 13.5 ± 0.6 kcal/mol
  C=C/C(O)=C(/C)O.N=O   barrier 49.5 ± 0.6 kcal/mol; energy change 41.3 ± 0.7 kcal/mol
  C=C[C@]1(ON)O[C@]1(C)O   barrier 51.4 ± 0.6 kcal/mol; energy change 18.3 ± 0.6 kcal/mol
  CC(=O)[C@]1(ON)O[C@H]1C   barrier 70.6 ± 0.6 kcal/mol; energy change 12.1 ± 0.6 kcal/mol
  C=CC(O)(ON)C(=C)O   barrier 78.0 ± 0.6 kcal/mol; energy change 13.1 ± 0.6 kcal/mol
  C=CC(O)([NH2+][O-])C(C)=O   barrier 89.8 ± 2.1 kcal/mol; energy change 12.4 ± 0.6 kcal/mol

Start: N#CC(=O)/N=N\C1C=N1
  N#CC(=O)C1C=N1.N#N   barrier 24.5 ± 0.7 kcal/mol; energy change -63.7 ± 0.6 kcal/mol

Start: C=C(C=O)/C(F)=C(/C)O
  CC(=O)/C(F)=C(\C)C=O   barrier 32.1 ± 0.6 kcal/mol; energy change -5.7 ± 0.6 kcal/mol
  C=C(C=O)C(F)C(C)=O   barrier 68.5 ± 0.6 kcal/mol; energy change -3.6 ± 0.6 kcal/mol
  CC(=O)/C(F)=C(/C)C=O   barrier 70.0 ± 0.6 kcal/mol; energy change -6.3 ± 0.6 kcal/mol
  C=C=C(F)C(C)=O.C=O   barrier 77.7 ± 0.7 kcal/mol; energy change 43.3 ± 0.6 kcal/mol
  C=C(O)/C(F)=C(/C)C=O   barrier 79.3 ± 0.6 kcal/mol; energy change 2.5 ± 0.6 kcal/mol
  C.C=C(C=O)C(F)=C=O   barrier 99.7 ± 0.6 kcal/mol; energy change 29.5 ± 0.6 kcal/mol

Start: CC1=C(Cl)C(Cl)CC(=O)O1
  CC(=O)/C(Cl)=C\CC(=O)Cl   barrier 39.5 ± 0.7 kcal/mol; energy change 9.5 ± 0.7 kcal/mol
  Cc1oc(=O)ccc1Cl.Cl   barrier 43.4 ± 0.7 kcal/mol; energy change 6.9 ± 0.7 kcal/mol
  CC(=O)[C@H](Cl)[C@H](Cl)C=C=O   barrier 67.0 ± 0.7 kcal/mol; energy change 21.3 ± 0.7 kcal/mol
  C=C=O.CC(=O)/C(Cl)=C/Cl   barrier 67.7 ± 0.7 kcal/mol; energy change 42.6 ± 0.7 kcal/mol
  CC(=O)[C@H](Cl)[C@@H](Cl)C=C=O   barrier 71.7 ± 0.7 kcal/mol; energy change 20.7 ± 0.7 kcal/mol
  CC1=C(Cl)C(Cl)C=C(O)O1   barrier 73.3 ± 0.7 kcal/mol; energy change 15.2 ± 0.7 kcal/mol
  CC(=O)/C(Cl)=C(/Cl)CC=O   barrier 77.7 ± 0.7 kcal/mol; energy change 21.2 ± 0.7 kcal/mol